Computed reactions, easiest found (gas phase, no zero-point energy; reactants and products apart; closed-shell steps only; machine-learned potential)

product, reaction energy, barrier (kcal/mol)

# CC(C)NCN.FP1C2CN21
C=C[N-]P(F)[NH2+]CNC(C)C	-31.6 ± 0.8	24.9 ± 0.8

# C=C1NCP(C)C(C)(Cl)O1
C=C(Cl)P(C)CNC(C)=O	-16.8 ± 0.7	43.7 ± 0.7
CC1=NCP(C)C(C)(Cl)O1	-15.1 ± 0.7	52.3 ± 0.7
C[C@@]12CP(CN1)[C@](C)(Cl)O2	-22.2 ± 0.7	65.5 ± 0.7
C=C(O)NCP(C)C(=C)Cl	+8.9 ± 0.7	67.5 ± 0.8
C=NC(=C)OC(C)(Cl)PC	+21.4 ± 0.7	97.8 ± 2.1

# C=NSCC#N.OC1CNCO1
C=NSCC(=N)OC1CNCO1	-11.3 ± 0.8	55.1 ± 0.8

# O=C(CF)OC1OCC(=O)O1
O=CCOC(=O)OC(=O)CF	+8.6 ± 0.8	73.7 ± 0.8
O=C1COC(O/C(O)=C\F)O1	+27.0 ± 0.8	75.8 ± 0.8
O=COC(=O)COC(=O)CF	+1.5 ± 0.8	77.1 ± 0.8
O=C1COC(O)O1.O=C=CF	+46.3 ± 0.8	78.1 ± 0.8

# C#CC(Cl)(C(=C)C)C(C)=O
CC(=O)C1=CCC(C)=C1Cl	-42.1 ± 0.7	54.5 ± 0.8
C=C=C(Cl)C(=C)C.C=C=O	+19.7 ± 0.7	63.8 ± 0.7
C=C=C.C=C=C(Cl)C(C)=O	+32.2 ± 0.7	66.8 ± 0.7
C#C[C@@]1(Cl)C(=C)CO[C@@H]1C	+3.7 ± 0.7	79.5 ± 0.8

# CC(=O)NCCOO
C/C(O)=N\CCOO	+13.1 ± 0.6	47.0 ± 0.6
C=C(O)NCCOO	+26.5 ± 0.6	69.0 ± 0.6
C.O=C=NCCOO	+16.9 ± 0.6	87.5 ± 0.6